Isomers by computed energy, kcal/mol (gas phase, electronic energies; best shapes found; from a machine-learned potential)

C[C@@H]1[C@@H](C)CCC[C@@H]1S  0.0
CCC[C@H](C)[C@@H](C)C=S  20.5 ± 0.6
CCC(C)CCCC=S  21.7 ± 0.6

CC(=O)NCCCO  0.0
CC(=O)OCCCN  6.4 ± 0.6
C[C@@]1(O)OCC[C@@H]1N  10.8 ± 0.6
CC(=O)C(N)CCO  14.4 ± 0.6
C=C(O)OCCCN  32.0 ± 0.6

C=C(N=N)[C@@]12N[C@@H]1C=CC2=S  0.0
C=C(N=N)[C@@]12C=C[C@H]3[C@@H]1N3S2  23.6 ± 0.8
C=C1N2N[C@@]23C=C[C@@H]2NS[C@@]123  26.9 ± 0.8
C=C(N=N)C12C3=C[CH-]C1N[S+]32  52.3 ± 0.8

C=C1C=CC(=[NH2+])C=C1  0.0
C[C+]1C=CC(=N)C=C1  37.9 ± 0.6
[NH2+]=C1C=CCC2=CC12  53.6 ± 0.6
CC1=C=CC(=[NH2+])C=C1  57.0 ± 2.1
[CH2+]C1=CCC(=N)C=C1  59.6 ± 0.6
[NH2+]=C1CC2=CC1C=C2  101.4 ± 2.1